Isomers, calculated energies in kcal/mol (gas phase, no zero-point energy; best shapes found; machine-learned potential)

C=CC(O)(F)N(C)CN  0.0
C=CC(O)(F)N(C)NC  22.8 ± 0.6
CN[N+]1(C)C[CH-]C1(O)F  79.5 ± 0.7

O=C1CCC[SiH2]CC1=O  0.0
C=C/C=C(/O[SiH3])C(=C)O  19.8 ± 0.7
C=CCC(=O)C(=O)C[SiH3]  23.6 ± 0.6
C=CCC(=O)C1(O)C[SiH2]1  46.1 ± 0.6
C=C/C=C1/OC1(O)C[SiH3]  55.5 ± 0.6
C=CCC(=[OH+])C(=O)C[SiH2-]  77.9 ± 2.1